Loss of methanol: 6 computed examples (gas phase, no zero-point energy; products apart; closed-shell steps only; machine-learned potential)

reaction energy in kcal/mol
- CNOC1=C2[C@H](C1)[C@@H]2OC → CNOC1=C=CC=C1.CO: 13.0 ± 2.1
- COC(C)(O)SC(N)=C=O → CC(=O)SC(N)=C=O.CO: 6.3 ± 0.7
- C=CC(C)OP(S)OC → C=CC(C)OP=S.CO: 21.6 ± 0.6
- CCC(Br)(CCN)OC → CC/C(Br)=C\CN.CO: 21.9 ± 0.6
- CCS/C=C(\C)OC → C=C=CSCC.CO: 35.4 ± 0.6
- CNOC(=N)OC → CNOC#N.CO: 31.9 ± 0.5